Easiest reactions found, calculated (electronic energies, gas phase; products apart, ions in contact; closed-shell steps only)

# CONCCO
  CO.N=CCO   barrier 58.9 ± 0.4 kcal/mol   ΔE -21.9 ± 0.4 kcal/mol  (loss of methanol)
  C=CNOC.O   barrier 73.2 ± 0.4 kcal/mol   ΔE +11.4 ± 0.4 kcal/mol  (loss of water)
  COCNCO   barrier 84.5 ± 0.5 kcal/mol   ΔE -32.3 ± 0.4 kcal/mol


# CC#CSCPC
  C=PC.CC=C=S   barrier 30.3 ± 0.5 kcal/mol   ΔE +13.9 ± 0.5 kcal/mol
  C=PC.CC#CS   barrier 60.5 ± 2.1 kcal/mol   ΔE +25.4 ± 0.5 kcal/mol
  CC1[C]SCPC1   barrier 62.4 ± 0.5 kcal/mol   ΔE +13.1 ± 0.5 kcal/mol
  CC#CSPCC   barrier 73.8 ± 0.6 kcal/mol   ΔE -9.8 ± 0.5 kcal/mol
  CC1(C)[C]SCP1   barrier 78.4 ± 0.5 kcal/mol   ΔE +6.6 ± 0.5 kcal/mol


# N[C@](Cl)(OCO)[C@H](CO)CS
  [Cl-].[NH2+]=C(OCO)C(CO)CS   barrier 7.6 ± 0.8 kcal/mol   ΔE -2.9 ± 0.8 kcal/mol  (dissociation)
  C=O.N[C@@](O)(Cl)[C@H](CO)CS   barrier 49.7 ± 0.8 kcal/mol   ΔE +14.1 ± 0.8 kcal/mol  (loss of formaldehyde)
  N=C(Cl)C(CO)CS.OCO   barrier 50.2 ± 0.8 kcal/mol   ΔE +11.2 ± 0.8 kcal/mol
  C=C(CS)C(N)(Cl)OCO.O   barrier 68.0 ± 0.8 kcal/mol   ΔE +13.1 ± 0.8 kcal/mol  (loss of water)
  N.OCO/C(Cl)=C(/CO)CS   barrier 78.4 ± 0.8 kcal/mol   ΔE +23.4 ± 0.8 kcal/mol  (loss of ammonia)


# CC1=NC(C)(CO)OCC1=O
  C=C(CO)/N=C(/C)C(=O)CO   barrier 60.3 ± 0.8 kcal/mol   ΔE +17.4 ± 0.8 kcal/mol
  C=C1NC(C)(CO)OCC1=O   barrier 70.2 ± 0.8 kcal/mol   ΔE +7.2 ± 0.8 kcal/mol  ([1,3] hydrogen shift)
  C/C(CO)=N\C(C)C(=O)C=O   barrier 78.5 ± 0.8 kcal/mol   ΔE +9.0 ± 0.8 kcal/mol